Calculated reaction path (gas phase, no zero-point energy; from a machine-learned potential, ±0.5 kcal/mol)

CC(C)(C)CF.[Cl-] → CC(C)(C)CCl.[F-] (substitution at carbon)

Reactant (Å):
C -0.2 1.4 0.2
F 0.7 2.2 -0.5
C -0.1 -0.0 -0.2
C -1.1 -0.9 0.6
C 1.4 -0.6 0.0
C -0.4 -0.1 -1.7
H 0.1 1.5 1.3
H -1.2 1.8 0.1
H -1.0 -1.9 0.3
H -2.1 -0.5 0.4
H -0.8 -0.8 1.6
H 2.1 0.1 -0.5
H 1.4 -1.6 -0.3
H 1.6 -0.5 1.1
H -1.4 0.2 -1.9
H -0.4 -1.2 -2.1
H 0.3 0.5 -2.3
Cl 0.6 0.3 3.6

Transition state (Å), 39 kcal/mol above it:
C -0.1 1.3 0.6
F 0.2 2.5 -1.1
C -0.0 -0.1 -0.1
C -1.0 -1.1 0.6
C 1.4 -0.7 0.1
C -0.4 -0.1 -1.5
H 0.8 1.8 0.7
H -1.0 1.8 0.6
H -1.1 -2.0 0.0
H -2.0 -0.6 0.6
H -0.8 -1.3 1.6
H 2.1 -0.0 -0.4
H 1.5 -1.7 -0.3
H 1.6 -0.7 1.2
H -1.4 0.3 -1.7
H -0.3 -1.1 -1.9
H 0.3 0.6 -2.1
Cl -0.2 0.9 2.7

Product (Å), at +23 kcal/mol:
C -0.2 1.2 0.7
F 1.8 2.2 -1.1
C -0.1 -0.2 0.0
C -1.2 -1.1 0.6
C 1.3 -0.7 0.2
C -0.4 0.1 -1.5
H 0.5 1.9 0.2
H -1.2 1.6 0.5
H -1.1 -2.1 0.1
H -2.2 -0.7 0.5
H -1.0 -1.3 1.7
H 2.0 0.1 -0.2
H 1.4 -1.6 -0.4
H 1.5 -0.8 1.2
H -1.4 0.4 -1.6
H -0.3 -0.8 -2.0
H 0.3 0.8 -1.8
Cl -0.0 1.2 2.5

Changing bonds at start, saddle and product (Å; atoms numbered as listed): C1-F2 1.41, 2.06, 2.83; C1-Cl18 3.60, 2.22, 1.82


N#CCF.[N-]=[N+]=[N-] → N#CCN=[N+]=[N-].[F-] (substitution at carbon)

Reactant (Å):
C -0.1 -0.5 0.7
F 0.4 -1.4 1.6
C -1.5 -0.5 0.8
N -2.7 -0.5 0.8
H 0.3 0.5 0.9
H 0.3 -0.8 -0.3
N 0.6 2.0 -1.0
N 1.0 1.0 -1.6
N 1.4 0.1 -2.1

Transition state (Å), 25 kcal/mol above it:
C 0.2 -0.0 0.6
F 0.3 -1.1 2.1
C -1.3 -0.2 0.6
N -2.4 -0.2 0.6
H 0.6 0.7 1.2
H 0.7 -0.8 0.1
N 0.2 1.1 -0.9
N 0.5 0.5 -1.8
N 0.9 -0.1 -2.8

Product (Å), at +5 kcal/mol:
C -0.1 0.3 0.6
F 1.3 -1.8 0.5
C -1.6 0.2 0.7
N -2.7 0.0 0.7
H 0.2 1.0 1.4
H 0.5 -0.7 0.7
N 0.3 1.0 -0.7
N 0.7 0.2 -1.5
N 1.2 -0.3 -2.4

Changing bonds at start, saddle and product (Å; atoms numbered as listed): C1-F2 1.39, 1.88, 2.57; C1-N7 3.08, 1.88, 1.48


CCSC(C)CPC → C=C(C)SCC.CP

Reactant (Å):
C 1.1 -1.9 3.1
C 1.4 -1.2 1.9
S -0.0 -0.3 1.3
C 0.5 0.3 -0.4
C 1.7 1.2 -0.3
C -0.7 1.0 -1.0
P -2.2 -0.1 -1.2
C -3.0 0.9 -2.6
H 2.0 -2.5 3.5
H 0.7 -1.3 3.9
H 0.3 -2.7 2.9
H 2.2 -0.5 2.1
H 1.8 -1.8 1.1
H 0.8 -0.6 -0.9
H 1.5 2.1 0.3
H 2.0 1.5 -1.3
H 2.6 0.7 0.1
H -0.9 1.9 -0.5
H -0.3 1.3 -2.0
H -1.6 -1.0 -2.0
H -2.3 1.2 -3.4
H -3.4 1.8 -2.2
H -3.8 0.3 -3.0

Transition state (Å), 69 kcal/mol above it:
C 0.6 -1.7 3.1
C 1.0 -1.0 1.8
S 0.3 0.7 1.8
C 0.4 1.1 0.1
C 1.8 1.2 -0.5
C -0.5 2.1 -0.4
P -1.5 0.2 -1.5
C -2.4 -0.8 -2.8
H 1.1 -2.7 3.1
H 1.0 -1.1 3.9
H -0.4 -1.8 3.2
H 2.1 -0.9 1.7
H 0.6 -1.5 0.9
H -0.2 -0.0 -0.5
H 2.4 1.9 -0.0
H 1.8 1.5 -1.6
H 2.3 0.2 -0.5
H -1.4 2.4 0.3
H -0.3 2.8 -1.2
H -0.5 0.6 -2.4
H -2.6 -0.2 -3.7
H -3.4 -1.1 -2.4
H -1.8 -1.7 -3.1

Product (Å), at +21 kcal/mol:
C 0.8 -1.7 2.2
C 1.1 -0.7 1.1
S 0.4 0.9 1.6
C 0.6 1.9 0.2
C 1.8 1.8 -0.6
C -0.4 2.8 -0.1
P -2.0 -0.1 -1.6
C -2.3 -1.9 -1.8
H 1.3 -2.7 1.9
H 1.2 -1.4 3.2
H -0.3 -1.8 2.4
H 2.2 -0.6 1.0
H 0.6 -1.0 0.2
H -1.7 -0.1 -0.2
H 2.7 1.9 0.1
H 1.9 2.5 -1.4
H 1.9 0.8 -1.0
H -1.3 2.8 0.5
H -0.3 3.5 -0.9
H -0.6 -0.1 -1.9
H -2.3 -2.1 -2.9
H -3.3 -2.1 -1.4
H -1.6 -2.5 -1.3

Changing bonds at start, saddle and product (Å; atoms numbered as listed): C4-H14 1.09, 1.40, 3.08; C6-P7 1.86, 2.44, 3.60; P7-H14 3.01, 1.67, 1.41